Isomers by computed energy, kJ/mol (gas phase, electronic energies; best shapes found; from a machine-learned potential, ±2 kJ/mol)

O=CC(O)CC(F)F < O/C=C(/O)CC(F)F < O[C@@H]1O[C@@H]1CC(F)F ≈ O[C@@H]1O[C@H]1CC(F)F < O[C@@H]1C(C(F)F)[C@H]1O
0, 32, 66, 66, 90

NC1=C([O-])[N+](=O)C1(S)CF < NC(=C=O)C(S)(CF)N=O < NC(=C=O)C1(CF)SN1O < NC(=C=O)C([S-])(CF)[NH+]=O
0, 52, 64, 95